Computed reactions, easiest found (gas phase, no zero-point energy; products apart; closed-shell steps only)

product, reaction energy, barrier (kJ/mol)

Start: C=N/C(C)=C(\C)CF
C=C(CF)/C(C)=N\C	1 ± 2	150 ± 2
CC1=NCC1(C)CF	-11 ± 2	170 ± 2
C=NC(C)(F)C(=C)C	-30 ± 2	198 ± 2
C=NC(=C)C(=C)C.F	35 ± 2	218 ± 2

Start: C=CO[SiH2]C
C[SiH2]CC=O	51 ± 1	184 ± 2
C=[SiH2].CC=O	276 ± 2	274 ± 1
C=C=O.C[SiH3]	182 ± 2	308 ± 2
C=CO.C=[SiH2]	315 ± 2	333 ± 2
C#C.C[SiH2]O	127 ± 1	355 ± 2

Start: CC(N)(O)/C=C\O
C/C(N)=C\C=O.O	21 ± 2	109 ± 2
CC(=O)/C=C\O.N	1 ± 2	147 ± 2
CC(=N)/C=C\O.O	16 ± 2	239 ± 2
C.N/C(O)=C/C=O	-21 ± 2	251 ± 2
CC(N)=C=CO.O	141 ± 2	282 ± 2
C=CO.CC(N)=O	15 ± 2	319 ± 2

Start: C[C@@H](N)[C@@H]([C@H](C)O)[C@H](C)CS
C.C[C@@H](N)[C@@H](C=O)[C@H](C)CS	43 ± 3	385 ± 3